[1,3] hydrogen shift: 25 computed examples (gas phase, no zero-point energy; closed-shell steps only)

barrier, reaction energy in kcal/mol
- CCCC/C(NCS)=C(/O)Cl → CCCC/C([NH2+]C[S-])=C(/O)Cl: 35.0 ± 0.8, 24.6 ± 0.8
- C=C=CCC(N)=O → C=C=CCC(=N)O: 45.9 ± 0.5, 10.2 ± 0.5
- NC(=O)CC=C=C[SiH3] → N=C(O)CC=C=C[SiH3]: 46.8 ± 0.6, 11.4 ± 0.6
- C/N=C(\C)CC(=O)Cl → CN/C(C)=C/C(=O)Cl: 48.9 ± 0.6, -7.5 ± 0.6
- COCC=C=CN → COC/C=C/C=N: 51.6 ± 0.5, -18.5 ± 0.5
- CS(=O)C=C=CCC(F)F → [CH2-][S+](O)C=C=CCC(F)F: 53.0 ± 0.7, 30.6 ± 0.7
- CNC1=C=C(C)CPN1 → CNC1=NPCC(C)=C1: 54.3 ± 0.6, -39.8 ± 0.6
- CNC(C)=C=C(Br)C#N → C=C(/C=C(/Br)C#N)NC: 55.0 ± 0.6, -12.6 ± 0.6
- O=C(/C=C/O)C(F)=S → O=CCC(=O)C(F)=S: 58.0 ± 0.6, -1.4 ± 0.6
- NC(=O)CC=C=C[SiH3] → NC(=O)C/C=C\C=[SiH2]: 58.1 ± 0.6, 5.9 ± 0.6
- C=C(O)/C(C)=C(\O)F → CC(=O)/C(C)=C(\O)F: 59.5 ± 0.6, -19.4 ± 0.6
- C=C=CCN → C=C/C=C/N: 59.9 ± 0.3, -19.9 ± 0.4
- CS(=O)(=O)CC=C=CN → CS(=O)(O)=CC=C=CN: 63.0 ± 0.6, 44.5 ± 0.6
- CS(=O)(=O)CC=C=CN → C=S(=O)(O)CC=C=CN: 64.3 ± 0.6, 47.3 ± 0.6
- NCC=C=CCc1ccco1 → NC/C=C\C=C\c1ccco1: 65.1 ± 0.8, -18.4 ± 0.8
- COCCC=C=CC(N)=O → COCCC=C=C=C(N)O: 65.3 ± 0.7, 34.6 ± 0.7
- CC(=S)C(N)(F)Cl → C=C(S)C(N)(F)Cl: 65.4 ± 0.5, 4.5 ± 0.5
- CS(=O)CC=C=CC=O → CS(=O)CC=C=C=CO: 65.6 ± 0.7, 17.7 ± 0.6
- C=C(C)C=C=C(C)OC → C=C(C)/C=C\C(=C)OC: 66.5 ± 0.4, -7.5 ± 0.4
- COCCC(=O)CCl → COCC/C(O)=C\Cl: 66.9 ± 0.6, 7.8 ± 0.6
- O=C(O)CC=C=CC[N+](=O)[O-] → O=C(O)CC=C=C/C=[N+](/[O-])O: 68.8 ± 0.8, 8.9 ± 0.8
- CC=C=CBr → C=C/C=C/Br: 71.2 ± 0.3, -14.0 ± 0.3
- CC(=O)OC(F)(Cl)Br → C=C(O)OC(F)(Cl)Br: 77.3 ± 0.6, 24.9 ± 0.6
- CCCC(N)C(C)(O)O → CC[CH-]C([NH3+])C(C)(O)O: 78.0 ± 0.6, 77.0 ± 0.6
- C=C=CCc1ccc(N)cc1 → C=C=CCC1=CCC(=N)C=C1: 81.7 ± 0.8, 26.4 ± 0.8